Calculated reactions (gas phase, electronic energies; relative to separate molecules; closed-shell steps only; machine-learned potential, ±3 kJ/mol)

reactant: C=CN(C)C.COC(C)=C=O
product: C=C(OC)C(=O)C(C)N(C)C
barrier: 170 kJ/mol

reactant: C=CN(C)C.CSC(C)=C=O
product: CSC(=C=O)CC(C)N(C)C
barrier: 287 kJ/mol